Calculated barriers (electronic energies, gas phase; relative to separate molecules; closed-shell steps only)

product, barrier (kcal/mol)

**CC(C)C(C)(C)C=C=O**
C=CC.CC(C)=CC=O	64.4 ± 0.4  (loss of propene)
CC1CC(O)=CC1(C)C	72.5 ± 0.4
C=C(C)C(C)C.C=C=O	82.1 ± 0.4  (loss of ketene)
C[C@H]1C[C@@H]([C]O)C1(C)C	91.2 ± 0.4
CC(C)=C=C=O.CCC	95.9 ± 0.4
C.CC(=C=C=O)C(C)C	99.2 ± 0.4  (loss of methane)

* * *

**C=C1CON1S.N=C(S)NCN**
CC1(NC(=S)NCN)CON1S	19.1 ± 0.8  (addition)
NCNC(=S)NCC1CON1S	32.4 ± 0.8  (addition)
NCNC(N)(S)CC1=CON1S	46.0 ± 0.9  (addition)
NC/N=C(/S)NCC1CON1S	51.4 ± 0.8  (addition)

* * *

**C=CC1COC1.CC(N)CNS**
C=CC(CO)C[NH+]([S-])CC(C)N	57.4 ± 0.8
C[C@H](N)[C@H](CCC1COC1)NS	92.5 ± 0.8  (addition)

* * *

**C=C(C=C=C(F)N=O)CN**
C#C/C(F)=N\OC(=C)CN	41.8 ± 2.1  ([1,5] shift of a group)
C=CC=C=C(F)N=O.C=N	85.5 ± 2.1

* * *

**C=C=C(C)NC=O**
C=C=C(C)/N=C/O	44.7 ± 0.5  ([1,3] hydrogen shift)
CC#CCOC=N	51.4 ± 0.5  ([3,3] sigmatropic shift)
C=C/C(C)=N/C=O	58.1 ± 0.5  ([1,3] hydrogen shift)
C=C1OC=NC1C	76.7 ± 0.5

* * *

**C/C=C(F)/C=C\P**
CC/C(F)=C\C=P	26.5 ± 0.5  ([1,5] hydrogen shift)
C[C@H]1C(F)=C[C@H]1P	45.7 ± 0.5  (ring closure (ring of 4))
C[C@H]1[C@H](F)[C@H]1C=P	52.2 ± 2.1
CC=C=CC=P.F	65.3 ± 0.5  (loss of hydrogen fluoride)

* * *

**CC[C@](C)(Cl)N(C)[C@](C)(O)S**
CCC(C)(Cl)N(C)C(C)=O.S	21.7 ± 0.8  (loss of hydrogen sulfide)
CC(O)=S.CCC(C)(Cl)NC	24.8 ± 0.8
CC(O)=S.CC/C(C)=[NH+]/C.[Cl-]	27.6 ± 0.8

* * *

**CC(=O)C1=NN1.N=C1N=NC1=S**
CC(=O)C12NN1SC1=NN2C1=N	26.2 ± 0.9  ([4+2] cycloaddition)
C/C(O)=C1\N2SC3(N=NC3=N)N12	48.8 ± 2.3
CC1(C2=NN2)OSC2=NN1C2=N	50.2 ± 0.9  ([4+2] cycloaddition)